Easiest reactions found, calculated (electronic energies, gas phase; reactants and products apart; closed-shell steps only; from a machine-learned potential)

Start: C/C=C(\Br)OCC(C)CN
  C=C(C)CO/C(Br)=C/C.N   activation energy 73.2 ± 0.7 kcal/mol; ΔE = 13.9 ± 0.7 kcal/mol
  CC#CBr.CC(CN)CO   activation energy 80.6 ± 0.7 kcal/mol; ΔE = 35.6 ± 0.7 kcal/mol
  C/C(Br)=C/OCC(C)CN   activation energy 80.8 ± 0.8 kcal/mol; ΔE = -0.2 ± 0.7 kcal/mol
  C/C=C\Br.C/C=C\N.C=O   activation energy 81.8 ± 0.7 kcal/mol; ΔE = 33.5 ± 0.7 kcal/mol
  C/C=C(\Br)OCCC.C=N   activation energy 106.2 ± 0.7 kcal/mol; ΔE = 22.7 ± 0.7 kcal/mol

* * *

Start: CC1=C(Cl)[C@@H]2C[C@@]1(C)O2
  CC1=C(C)[C@@]2(Cl)O[C@H]2C1   activation energy 30.5 ± 0.7 kcal/mol; ΔE = -20.4 ± 0.6 kcal/mol
  C[C@@]12CC=C(Cl)[C@]1(C)O2   activation energy 33.3 ± 2.1 kcal/mol; ΔE = -22.5 ± 0.6 kcal/mol
  C=C/C(Cl)=C(/C)C(C)=O   activation energy 44.7 ± 2.1 kcal/mol; ΔE = -27.1 ± 0.6 kcal/mol

* * *

Start: C/C=C/C(C)(C)Cl
  C=C(C)/C=C/C.Cl   activation energy 46.5 ± 0.5 kcal/mol; ΔE = 16.4 ± 0.5 kcal/mol
  C[C@@H]1[C@@H](Cl)C1(C)C   activation energy 54.1 ± 0.6 kcal/mol; ΔE = 9.8 ± 0.5 kcal/mol
  C/C=C/C(C)CCl   activation energy 63.4 ± 0.6 kcal/mol; ΔE = 3.2 ± 0.5 kcal/mol

* * *

Start: C/C(O)=C(/S)C1CNOC1
  C=N.CC1(O)OCC=C1S   activation energy 65.0 ± 2.1 kcal/mol; ΔE = -14.4 ± 0.7 kcal/mol
  C=C=C(S)C1CNOC1.O   activation energy 86.7 ± 0.7 kcal/mol; ΔE = 33.6 ± 0.7 kcal/mol

* * *

Start: C=NCC(=N)F.CCC(=O)[SiH3]
  [CH]N(CC(=N)F)C(O)([SiH3])CC   activation energy 25.9 ± 0.8 kcal/mol; ΔE = 21.7 ± 0.8 kcal/mol
  C/C=C(/[SiH3])OCNCC(=N)F   activation energy 29.2 ± 0.8 kcal/mol; ΔE = -7.5 ± 0.8 kcal/mol
  C=NCC(N)(F)O/C([SiH3])=C\C   activation energy 29.8 ± 0.8 kcal/mol; ΔE = -14.0 ± 0.8 kcal/mol
  C=N/C=C(/F)NC(O)([SiH3])CC   activation energy 31.0 ± 0.8 kcal/mol; ΔE = -7.8 ± 0.8 kcal/mol
  C=NC/C(F)=N/C(O)([SiH3])CC   activation energy 39.3 ± 0.8 kcal/mol; ΔE = -8.4 ± 0.8 kcal/mol

* * *

Start: N/C=C(\O)CN.S=C/C=C\Cl
  NCC(=O)[C@@H](N)[C@@H](S)/C=C\Cl   activation energy 9.8 ± 0.8 kcal/mol; ΔE = -27.1 ± 0.8 kcal/mol
  NCC(=O)[C@@H](N)[C@@H](Cl)CC=S   activation energy 28.0 ± 0.8 kcal/mol; ΔE = -27.2 ± 0.8 kcal/mol
  NC[C@@H](O)[C@H](N)SC=C=CCl   activation energy 40.1 ± 0.8 kcal/mol; ΔE = 0.7 ± 0.8 kcal/mol
  NCC(O)(CN)SC=C=CCl   activation energy 42.3 ± 0.8 kcal/mol; ΔE = -1.7 ± 0.8 kcal/mol

* * *

Start: C=C=C(CC)B(C)N
  C=C.CC#CB(C)N   activation energy 55.0 ± 0.6 kcal/mol; ΔE = 21.0 ± 0.6 kcal/mol
  C.C=C=C(B=N)CC   activation energy 83.6 ± 0.6 kcal/mol; ΔE = 34.8 ± 0.6 kcal/mol
  C=C=CCC.CB=N   activation energy 86.5 ± 0.6 kcal/mol; ΔE = 37.3 ± 0.6 kcal/mol
  CB(N)C1=C(C)C1C   activation energy 92.7 ± 0.6 kcal/mol; ΔE = 13.4 ± 0.6 kcal/mol
  CCC1=CCNB1C   activation energy 112.8 ± 0.6 kcal/mol; ΔE = -20.5 ± 0.6 kcal/mol

* * *

Start: CC(N)(F)[SiH3].NC(O)CO
  CC(N)F.OCC(O)N[SiH3]   activation energy 48.6 ± 0.7 kcal/mol; ΔE = -17.9 ± 0.7 kcal/mol

* * *

Start: C=NC/C=N/O.C[C@@]12PN1[C@H]2Br
  CN(C/C=N/O)P1N2[C@@H](Br)[C@@]21C   activation energy 40.1 ± 0.8 kcal/mol; ΔE = -35.2 ± 0.8 kcal/mol
  CC1(/N=C/Br)CN(C/C=N/O)P1   activation energy 42.1 ± 2.2 kcal/mol; ΔE = -43.8 ± 0.8 kcal/mol

* * *

Start: CC(C)C1(C)SNNC1(C)C
  CC(C)C1(C)[NH+]([S-])NC1(C)C   activation energy 54.6 ± 2.1 kcal/mol; ΔE = 21.3 ± 0.9 kcal/mol
  CC(C)C1(C)S[N-][NH2+]C1(C)C   activation energy 60.0 ± 0.8 kcal/mol; ΔE = 30.6 ± 0.8 kcal/mol
  CC(C)=C(C)C(C)(C)NNS   activation energy 67.7 ± 2.2 kcal/mol; ΔE = 22.1 ± 0.8 kcal/mol

* * *

Start: CN[C@@H]1[C@@H](OC)[C@]1(N)O
  CNC(COC)C(N)=O   activation energy 47.5 ± 0.6 kcal/mol; ΔE = -40.3 ± 0.6 kcal/mol
  CN[C@H]1C(=N)[C@@H]1OC.O   activation energy 66.8 ± 0.6 kcal/mol; ΔE = 26.3 ± 0.6 kcal/mol
  CNC1=CC1(N)O.CO   activation energy 81.6 ± 0.7 kcal/mol; ΔE = 28.7 ± 0.7 kcal/mol

* * *

Start: CN[C@@H](N)[C@@H](C)F
  C/N=C/C(C)F.N   activation energy 57.2 ± 0.5 kcal/mol; ΔE = 12.7 ± 0.5 kcal/mol
  CC(F)C=N.CN   activation energy 58.6 ± 0.5 kcal/mol; ΔE = 19.2 ± 0.5 kcal/mol
  C=CC(N)NC.F   activation energy 60.8 ± 0.5 kcal/mol; ΔE = 17.6 ± 0.5 kcal/mol
  C/C=C(/N)NC.F   activation energy 65.7 ± 0.5 kcal/mol; ΔE = 10.0 ± 0.5 kcal/mol
  C/N=C\C(C)F.N   activation energy 69.8 ± 0.5 kcal/mol; ΔE = 17.1 ± 0.5 kcal/mol
  C[NH2+]C(N)[C-](C)F   activation energy 71.4 ± 0.5 kcal/mol; ΔE = 65.0 ± 0.5 kcal/mol
  CNC([NH3+])[C-](C)F   activation energy 73.5 ± 0.5 kcal/mol; ΔE = 70.6 ± 0.5 kcal/mol